Computed reactions, easiest found (gas phase, electronic energies; products apart)

{
 "reactant": "C[C@@H]1N=C(C(=O)O)[C@H]1C",
 "reactions_kj_mol": [
  {
   "product": "C/C=N/C(=C/C)C(=O)O",
   "barrier": 136,
   "reaction_energy": -18,
   "error": 3,
   "type": "ring opening"
  },
  {
   "product": "C/C=N\\C(=C/C)C(=O)O",
   "barrier": 181,
   "reaction_energy": -28,
   "error": 3,
   "type": "ring opening"
  },
  {
   "product": "C/C=C/C.N#CC(=O)O",
   "barrier": 239,
   "reaction_energy": 39,
   "error": 9,
   "type": "retro-[2+2] cycloaddition"
  },
  {
   "product": "O=C=O.[C-]#[N+]C(C)CC",
   "barrier": 285,
   "reaction_energy": -54,
   "error": 3,
   "type": "loss of carbon dioxide"
  },
  {
   "product": "C=CC(C)N=C=C(O)O",
   "barrier": 311,
   "reaction_energy": 192,
   "error": 3
  },
  {
   "product": "C[C@@H]1C=N[C@H]1C.O=C=O",
   "barrier": 317,
   "reaction_energy": -18,
   "error": 3,
   "type": "loss of carbon dioxide"
  },
  {
   "product": "CC1=NC(=C(O)O)C1C",
   "barrier": 361,
   "reaction_energy": 85,
   "error": 3,
   "type": "[1,5] hydrogen shift"
  }
 ]
}

---

{
 "reactant": "CC[C@@H](C(C)=S)[C@H](C)CN",
 "reactions_kj_mol": [
  {
   "product": "C=CCN.CC/C=C(/C)S",
   "barrier": 205,
   "reaction_energy": 113,
   "error": 3
  },
  {
   "product": "C=C(S)[C@H](CC)[C@H](C)CN",
   "barrier": 247,
   "reaction_energy": 22,
   "error": 3,
   "type": "[1,3] hydrogen shift"
  }
 ]
}